Lowest calculated barriers found (gas phase, electronic energies; reactants and products apart; from a machine-learned potential)

reaction, barrier, reaction energy (eV)
CN(C)[C@]1(C)OC[C@@H](F)N1C>>C=C(N(C)C)N(C)C(F)CO  2.34 ± 0.04  +0.64 ± 0.03
CN(C)[C@]1(C)OC[C@@H](F)N1C>>C=NC.CC(=O)N(C)C(C)F  4.05 ± 0.03  +0.19 ± 0.03
CN(C)[C@]1(C)OC[C@@H](F)N1C>>CF.CN(C)C1(C)N=CCO1  4.15 ± 0.04  +0.90 ± 0.03
CN1C(=S)C1Cl.FC1CC=NO1>>C/N=C1\SN2O[C@H](F)C[C@@H]2[C@@H]1Cl  1.64 ± 0.09  -1.50 ± 0.04
CN1C(=S)C1Cl.FC1CC=NO1>>CN[C@H](Cl)C(=S)[C@]1(F)CC=NO1  2.96 ± 0.09  -1.61 ± 0.04
CC(C)(F)[C@]1(N)C[C@]1(F)CCl>>CC(C)(F)C(=N)C(C)(F)CCl  2.18 ± 0.03  -0.58 ± 0.03
CC(C)(F)[C@]1(N)C[C@]1(F)CCl>>C=C(C)[C@]1(N)C[C@]1(F)CCl.F  2.56 ± 0.03  +0.74 ± 0.03
CC(C)(F)[C@]1(N)C[C@]1(F)CCl>>C=C(C)C(=N)C(C)(F)CCl.F  2.95 ± 0.03  +0.04 ± 0.03
CC(C)(F)[C@]1(N)C[C@]1(F)CCl>>CC(C)(F)C1(N)C/C1=C/Cl.F  3.05 ± 0.03  +0.96 ± 0.03
CC(C)(F)[C@]1(N)C[C@]1(F)CCl>>CC(C)(F)C(C)(N)/C(F)=C/Cl  3.33 ± 0.09  -0.20 ± 0.03
CCC#C/C(F)=C/[SiH3]>>C#CC#CCC.F[SiH3]  1.94 ± 0.02  -0.28 ± 0.02
CCC#C/C(F)=C/[SiH3]>>CCC=C=C(F)C=[SiH2]  2.86 ± 0.02  +0.89 ± 0.02
CCC#C/C(F)=C/[SiH3]>>CCC(F)=C=C=C[SiH3]  2.88 ± 0.02  +0.34 ± 0.02
CCC#C/C(F)=C/[SiH3]>>CC=C=C=C(F)C[SiH3]  2.99 ± 0.02  +0.44 ± 0.02
C=CCS.FC1(Br)C=NO1>>FC1(Br)CN(C/C=C/S)O1  1.39 ± 0.03  -0.95 ± 0.03
C=CCC(C[SiH3])N=C>>C=CCC/N=C/C[SiH3]  1.35 ± 0.02  -0.19 ± 0.02
C=CCC(C[SiH3])N=C>>[SiH3]CC1C=CCCN1  2.34 ± 0.02  -0.75 ± 0.02
C=CCC(C[SiH3])N=C>>C=CC.C=N/C=C/[SiH3]  2.40 ± 0.02  +0.89 ± 0.02
C=CCC(C[SiH3])N=C>>C=CC/C=N/C.C=[SiH2]  2.53 ± 0.02  +1.76 ± 0.02
C=CCC(C[SiH3])N=C>>C/N=C/C[SiH3].C=C=C  2.84 ± 0.02  +1.38 ± 0.02